Computed barriers and reaction energies (electronic energies, gas phase; relative to the pair in contact; products in contact; from a machine-learned potential)

FC(F)(F)c1ccc(C=[NH:1])cc1.O[O-:2] → FC(F)(F)c1ccc(C=[N-:1])cc1.O[OH:2] (hydrogen transfer between molecules): broken N1–H3; formed H3–O2; reaction energy +2.5 ± 1.0 kcal/mol; activation energy 3.8 ± 1.0 kcal/mol

C#C[CH:1]=N.[OH-:2] → [CH-]=C=[C:1]=N.[OH2:2] (hydrogen transfer between molecules): broken C1–H3; formed H3–O2; reaction energy -3.4 ± 0.4 kcal/mol; activation energy 1.1 ± 0.3 kcal/mol

C#[C:1]C=N.[OH-:2] → [CH-]=[C:1](C=N)[OH:2] (addition): formed C1–O2; reaction energy -19.4 ± 0.4 kcal/mol; activation energy 5.7 ± 0.4 kcal/mol

N=C[CH2:1]Cl.[OH-:2] → [NH-]/C=[CH:1]\Cl.[OH2:2] (hydrogen transfer between molecules): broken C1–H3; formed H3–O2; reaction energy -6.5 ± 0.3 kcal/mol; activation energy 10.1 ± 0.4 kcal/mol

N=C[CH2:1][Cl:2].[OH-:3] → N=C[CH2:1][OH:3].[Cl-:2] (substitution at carbon): broken C1–Cl2; formed C1–O3; reaction energy -36.8 ± 0.3 kcal/mol; activation energy 11.0 ± 0.4 kcal/mol

N=[CH:1][CH2:2][Cl:3].[OH-:4] → N=[C:1]=[CH2:2].[Cl-:3].[OH2:4] (loss of chloride): broken C1–H5, C2–Cl3; formed H5–O4; reaction energy -35.0 ± 0.3 kcal/mol; activation energy 12.0 ± 0.3 kcal/mol

N#Cc1ccc(C=N)[cH:1]c1.[OH-:2] → N#Cc1ccc(C=N)[c-:1]c1.[OH2:2] (hydrogen transfer between molecules): broken C1–H3; formed H3–O2; reaction energy +0.3 ± 0.8 kcal/mol; activation energy 3.9 ± 0.8 kcal/mol

N#Cc1ccc(C=N)c[cH:1]1.[OH-:2] → N#CC1=[C:1]=C/C(=C/[NH-])C=C1.[OH2:2] (hydrogen transfer between molecules): broken C1–H3; formed H3–O2; reaction energy -0.2 ± 0.8 kcal/mol; activation energy 5.7 ± 0.8 kcal/mol

N#Cc1ccc([CH:1]=N)cc1.[OH-:2] → N#Cc1ccc([C-:1]=N)cc1.[OH2:2] (hydrogen transfer between molecules): broken C1–H3; formed H3–O2; reaction energy +2.8 ± 0.8 kcal/mol; activation energy 8.6 ± 0.8 kcal/mol

CC(C)[CH:1]=N.[OH-:2] → CC(C)[C-:1]=N.[OH2:2] (hydrogen transfer between molecules): broken C1–H3; formed H3–O2; reaction energy +9.8 ± 0.4 kcal/mol; activation energy 11.1 ± 0.4 kcal/mol

C[S-:4].c1ccc([O:3][CH:1]=[NH:2])cc1 → C[SH:4].[C-:1]#[N:2].c1ccc([OH:3])cc1 (loss of cyanide): broken C1–O3, C1–H5, N2–H6; formed O3–H5, H6–S4; reaction energy -16.4 ± 0.8 kcal/mol; activation energy 14.3 ± 0.8 kcal/mol

C[S-:2].N=CC=[CH2:1] → C[S:2][CH2:1]/C=C\[NH-] (addition): formed C1–S2; reaction energy +1.4 ± 0.4 kcal/mol; activation energy 6.8 ± 0.4 kcal/mol

C(C=[CH2:2])=[NH:1].[S-][CH3:3] → [S-][CH2:3][NH:1]/C=C\[CH3:2] (addition): broken C3–H4; formed N1–C3, C2–H4; reaction energy -13.7 ± 0.4 kcal/mol; activation energy 31.1 ± 0.4 kcal/mol

C=C[CH:1]=[NH:2].[S-][CH3:3] → C=C[CH:1]([NH2:2])[CH2:3][S-] (addition): broken C3–H4; formed C1–C3, N2–H4; reaction energy -16.3 ± 0.4 kcal/mol; activation energy 68.3 ± 0.4 kcal/mol

C=[CH:2][CH:1]=N.C[S-] → C=[CH2:2].C[S-].[NH+]#[C-:1] (loss of ethylene): broken C1–C2, C1–H3; formed C2–H3; reaction energy +5.8 ± 0.4 kcal/mol; activation energy 73.7 ± 0.4 kcal/mol

C[S-:2].N=Cc1cc[cH:1]o1 → C[S:2][CH:1]1C=C/C(=C/[NH-])O1 (addition): formed C1–S2; reaction energy +9.8 ± 0.7 kcal/mol; activation energy 10.6 ± 0.7 kcal/mol

N=Cc1c[cH:1][cH:2]o1.[CH3:3][S-:4] → N=CC1=C[CH:1]([S:4][CH2-:3])[CH2:2]O1 (addition): broken C3–H5; formed C1–S4, C2–H5; reaction energy +30.9 ± 0.7 kcal/mol; activation energy 35.7 ± 0.7 kcal/mol

C[S-:2].N=C[OH:1] → C[SH:2].N=C[O-:1] (hydrogen transfer between molecules): broken O1–H3; formed H3–S2; reaction energy -0.3 ± 0.3 kcal/mol; activation energy 1.4 ± 0.3 kcal/mol

C(C1CO1)=[NH:1].C=[NH2+:2] → C(C1CO1)=[NH2+:1].C=[NH:2] (hydrogen transfer between molecules): broken N2–H3; formed N1–H3; reaction energy -2.2 ± 0.5 kcal/mol; activation energy 0.5 ± 0.5 kcal/mol

C(C1CO1)=[NH:1].[NH2+]=[CH2:2] → N[CH2:2]/[NH+:1]=C\C1CO1 (addition): formed N1–C2; reaction energy -8.9 ± 0.5 kcal/mol; activation energy 11.7 ± 0.5 kcal/mol

N=[CH:1]C1CO1.[NH2+]=[CH2:2] → N[CH3:2].[NH+]#[C:1]C1CO1 (hydrogen transfer between molecules): broken C1–H3; formed H3–C2; reaction energy +38.5 ± 0.5 kcal/mol; activation energy 47.6 ± 0.5 kcal/mol

C=[NH2+:3].N=CC1[CH2:1][O:2]1 → C=[NH+:3][CH2:1]C(C=N)[OH:2] (two become one): broken C1–O2, N3–H4; formed C1–N3, O2–H4; reaction energy -25.1 ± 0.5 kcal/mol; activation energy 50.0 ± 0.5 kcal/mol

C=[NH2+:2].CC#CC=[NH:1] → C=[NH:2].CC#CC=[NH2+:1] (hydrogen transfer between molecules): broken N2–H3; formed N1–H3; reaction energy -2.2 ± 0.5 kcal/mol; activation energy 0.5 ± 0.5 kcal/mol

C=[O+:2][CH3:3].CC(NC=N)=[O:1] → C/C(=[NH+]/C=N)[O:1][CH3:3].C=[O:2] (substitution at carbon): broken O2–C3; formed O1–C3; reaction energy -2.9 ± 0.6 kcal/mol; activation energy 22.2 ± 0.6 kcal/mol